Computed reactions, easiest found (electronic energies, gas phase; from a machine-learned potential, ±0.6 kcal/mol)

CC[SiH2]/N=C(\N)C(O)[SiH3]
→ CC[SiH2]N[C@]1(N)O[C@H]1[SiH3]: barrier 38 kcal/mol   ΔE +20 kcal/mol
→ CC[SiH2]N/C(N)=C(/O)[SiH3]: barrier 58 kcal/mol   ΔE +7 kcal/mol